Retro-[2+2] cycloaddition: 10 computed examples (gas phase, electronic energies; products apart; closed-shell steps only; from a machine-learned potential)

(barrier, reaction energy; kJ/mol)
C=C1OC(C)(F)S1 → C=C=S.CC(=O)F: 157 ± 2, 6 ± 2
CC(=C=S)[C@H]1C[C@@H](C)O1 → C=CC(C)=C=S.CC=O: 222 ± 9, 21 ± 3
C=N[C@H]1CS[C@@H]1O → C=N/C=C/O.C=S: 231 ± 9, 123 ± 2
CC1(CCS)CCO1 → C=C(C)CCS.C=O: 234 ± 2, 55 ± 2
O=C(O)C1NCC1=O → C=C=O.N=CC(=O)O: 241 ± 2, 62 ± 2
CC(=N)CC1(N)CCO1 → C=C.CC(=N)CC(N)=O: 246 ± 3, -30 ± 3
C=N[C@H]1CS[C@@H]1O → C=CN=C.OC=S: 258 ± 2, 58 ± 2
CC1(CCS)CCO1 → C=C.CC(=O)CCS: 269 ± 2, 12 ± 2
C[C@H]1C[C@@](C)(Br)[C@H]1C → C/C=C(/C)Br.C=CC: 294 ± 9, 96 ± 2
O=C=C=C(Br)OCC1CCO1 → C=C.O=C=C=C(Br)OCC=O: 299 ± 3, 66 ± 3